Calculated relative energies of isomers, kcal/mol (gas phase, electronic energies; best shapes found; from a machine-learned potential)

O=CC1=NC(O)C1  0.0
O=CCC1=NOC1  30.8 ± 0.5
OC1CC2=CON21  77.7 ± 0.5

CC(C=N)N1COCCC1=N  0.0
N=CCCN1COCCC1=N  1.2 ± 0.8
N=C1CCOCN1C/C=C/N  1.7 ± 0.8
N=C1CCOCN1/C=C/CN  3.8 ± 0.8
N=C1CCOCN1[C@H]1C[C@@H]1N  12.5 ± 0.8
CCOCN(C#N)[C@H]1C[C@@H]1N  22.6 ± 0.8
N=CCCO/C=N/[C@H]1C[C@@H]1N  24.1 ± 0.8

CC(C)C/C=C/C1(N)CS1  0.0
CC(C)CCC1=C(N)CS1  0.6 ± 0.7
CC(C)CC=C=C(N)CS  16.5 ± 0.7
CC(C)C/C=[C-]/C([NH3+])=C\S  72.4 ± 0.7

CC(=O)C[C@@]1(O)CCCC[C@@H]1O  0.0
C=CCC[C@H](O)[C@@H](O)CC(C)=O  23.3 ± 0.5
C=CCC[C@H](O)[C@@H](O)/C=C(/C)O  37.8 ± 0.5

CC(=O)NCCOC=S  0.0
CC1NCCOC(=O)S1  1.2 ± 0.6
C=CNC(C)OC(=O)S  2.5 ± 0.6
CC1NCCOC(=S)O1  12.7 ± 0.6
C/C=[NH+]\CCOC([O-])=S  27.0 ± 0.7
C[C@H]1O[C@]2(S)OCCN12  27.4 ± 0.6

Nc1ccc(C(=O)/C=C(/[O-])O)cc1  0.0
Nc1ccc(C(=O)CC(=O)[O-])cc1  7.1 ± 0.9
Nc1ccc(C(=O)/C=C(\[O-])O)cc1  13.4 ± 0.9
C=C([O-])OC(=O)c1ccc(N)cc1  29.1 ± 0.9
N=C1C=CC(C(=O)CC(=O)[O-])=CC1  30.2 ± 0.9

CNN(C)C(N)=P  0.0
CNN(C)C(=N)P  0.6 ± 0.5
CN[NH+](C)C(=N)[PH-]  23.7 ± 0.5

C=C1[SiH2]C[C@H](O)[C@H]1O  0.0
C=C1O[C@@H](C[SiH3])[C@H]1O  27.3 ± 0.6
C#C[C@H](O)[C@@H](O)C[SiH3]  35.6 ± 0.6
C=C1O[C@@H]1[C@@H](O)C[SiH3]  39.0 ± 0.6

CP(C)C(=O)/C=C(/[O-])O  0.0
CP(C)C(=O)CC(=O)[O-]  6.6 ± 0.6
C=C([O-])OC(=O)P(C)C  27.7 ± 0.6
COC(=O)C/C([O-])=P/C  29.8 ± 0.7

O=C(O)CCC(O)CO  0.0
OCC1CCC(O)(O)O1  5.1 ± 0.4
OCC(O)CC=C(O)O  22.1 ± 0.4